Easiest reactions found, calculated (gas phase, electronic energies; products apart; closed-shell steps only; machine-learned potential)

product, barrier, reaction energy (kJ/mol)

Reactions of C[C@H]1OC[C@@H](F)O[C@@H]1F
CC1=COC(F)CO1.F	255 ± 3	57 ± 3  (loss of hydrogen fluoride)
C[C@H]1OC=CO[C@@H]1F.F	255 ± 3	62 ± 3  (loss of hydrogen fluoride)
C=C[C@@H](F)O[C@H](F)CO	310 ± 3	52 ± 3
CC(OCC=O)C(F)F	353 ± 3	41 ± 3
C/C(=C\F)OCC(O)F	365 ± 3	67 ± 3
C[C@@H](O/C=C/F)[C@H](O)F	381 ± 3	84 ± 3
CC[C@@H](F)O[C@H](F)C=O	395 ± 9	16 ± 3
CC(CF)OCC(=O)F	414 ± 9	-7 ± 3
C[C@H]1O[C@@H](CF)O[C@@H]1F	433 ± 3	4 ± 3

Reactions of O=C1O[C@H]2CO[C@@]12S
O=C1OC(CO)C1=S	157 ± 2	-53 ± 2
C=COC(=O)C(=O)S	157 ± 2	-106 ± 2
OC1=[O+][C@H]2CO[C@@]12[S-]	159 ± 2	152 ± 2  ([1,4] hydrogen shift)
O=C=O.SC1=CCO1	188 ± 2	-62 ± 2  (retro-[2+2] cycloaddition)
O=C1OC[C@@H]2O[C@]12S	229 ± 2	-66 ± 2
O=C1OCCOC1=S	256 ± 2	-99 ± 2

Reactions of C=NCN(C)C(C)SC
C=NC.C=NC(C)SC	167 ± 3	64 ± 3
C/N=C(/C)SC.C=NC	174 ± 3	34 ± 3
C/N=C/SC.C=NCC	311 ± 3	37 ± 3

Reactions of CC[C@H]1CCN=C[C@H]1F
C=CCC.C=N/C=C/F	276 ± 3	195 ± 3  (retro-[4+2] cycloaddition)
CCC1C=C=NCC1.F	362 ± 3	196 ± 3  (loss of hydrogen fluoride)
[C-]#[N+]CCC(CC)CF	364 ± 3	73 ± 3
C=NCC(F)C(=C)CC	373 ± 9	87 ± 3